Easiest reactions found, calculated (gas phase, no zero-point energy; relative to separate molecules; machine-learned potential, ±0.6 kcal/mol)

From C=O.c1ccncc1
→ C1=C[C@@H]2N=C[C@H]1CO2: reaction energy 10.2 kcal/mol; Ea = 31.9 kcal/mol  ([4+2] cycloaddition)
→ C1=C[C@@H]2CO[C@H]1C=N2: reaction energy 12.1 kcal/mol; Ea = 33.6 kcal/mol  ([4+2] cycloaddition)
→ C1=CN2C=CC1OC2: reaction energy 28.2 kcal/mol; Ea = 46.2 kcal/mol  ([4+2] cycloaddition)
→ O=CC1C=CCN=C1: reaction energy 4.6 kcal/mol; Ea = 50.1 kcal/mol  (addition)
→ O=CC1C=CCC=N1: reaction energy 3.1 kcal/mol; Ea = 51.7 kcal/mol  (addition)
→ O=CN1C=CCC=C1: reaction energy -13.3 kcal/mol; Ea = 61.5 kcal/mol  (addition)
→ C1=C[C@@H]2CO[C@@H]2C=N1: reaction energy 24.7 kcal/mol; Ea = 72.5 kcal/mol  ([2+2] cycloaddition)

From O=CF.c1ccncc1
→ F[C@@H]1O[C@@H]2C=C[C@H]1C=N2: reaction energy 22.2 kcal/mol; Ea = 42.2 kcal/mol  ([4+2] cycloaddition)
→ F[C@@H]1O[C@@H]2C=C[C@H]1N=C2: reaction energy 24.6 kcal/mol; Ea = 44.3 kcal/mol  ([4+2] cycloaddition)
→ O=C(F)C1C=CCN=C1: reaction energy 6.5 kcal/mol; Ea = 53.2 kcal/mol  (addition)
→ O=C(F)C1C=CCC=N1: reaction energy 6.0 kcal/mol; Ea = 53.9 kcal/mol  (addition)
→ O=C[C@@H]1C=NC=C[C@@H]1F: reaction energy 24.4 kcal/mol; Ea = 62.1 kcal/mol
→ O=C[C@@H]1C=CC=N[C@@H]1F: reaction energy 21.1 kcal/mol; Ea = 63.2 kcal/mol
→ O=C[C@@H]1N=CC=C[C@@H]1F: reaction energy 23.5 kcal/mol; Ea = 66.2 kcal/mol